Easiest calculated reactions found for NC1CN1, by partner (gas phase, electronic energies; reactants and products apart; closed-shell steps only; machine-learned potential)

| partner | products | barrier (kcal/mol) | reaction energy (kcal/mol) |
|---|---|---|---|
| hydrogen fluoride | F.N[C]CN | 15.4 ± 0.3 | +17.6 ± 0.3 |
| methylborane | B[C@H]1N[C@@H]1N.C | 28.8 ± 0.4 | -6.9 ± 0.4 |
| nitrone | C=[N+]([CH2-])O.N=CCN | 30.4 ± 0.6 | +19.2 ± 0.6 |
| formic acid | NC1CN1C(O)O | 35.2 ± 0.5 | -2.8 ± 0.5 |
| acetic acid | CC(O)(O)N1CC1N | 37.7 ± 0.6 | +0.2 ± 0.6 |
| phosphine | NCC(N)P | 41.1 ± 0.3 | -32.6 ± 0.3 |
| methanethiol | CNC=N.CS | 42.5 ± 0.4 | -20.8 ± 0.4 |
| water | CNC=N.O | 49.3 ± 0.3 | -20.8 ± 0.4 |
| cyclopentadiene | N[C@]1([C@H]2C=CCC2)CN1 | 52.1 ± 0.6 | -23.1 ± 0.6 |
| methyl vinyl ether | CO[C@H](C)N1C[C@H]1N | 54.2 ± 0.6 | -22.0 ± 0.6 |
| 2-methoxybutadiene | CO/C(C)=C/CC1(N)CN1 | 56.0 ± 0.7 | -26.2 ± 0.7 |
| 1-methoxybutadiene | C/C=C\[C@H](OC)[C@@H]1N[C@@H]1N | 59.2 ± 0.7 | -21.6 ± 0.7 |